[1,3] hydrogen shift, calculated (gas phase, no zero-point energy; closed-shell steps only)

barrier, reaction energy in kJ/mol
- CSCO/C=[NH+]\C(C)=O → CSCO/C=N\C(C)=[OH+]: 160 ± 3, 24 ± 3
- CC[SiH2]/C(C)=C(/C)[SiH3] → CC/[SiH]=C(\C)C(C)[SiH3]: 275 ± 3, 81 ± 2
- C=C=C=C(F)NOC → C=C=C/C(F)=N/OC: 185 ± 2, -106 ± 2
- C[C@@H](N)[C@@H](N)Br → CC([NH3+])[C-](N)Br: 288 ± 2, 263 ± 2
- CNC#CC(C)C → CNC=C=C(C)C: 349 ± 2, -22 ± 2
- CC/C(O)=[O+]/CCN → CC/C(O)=[O+]/[CH-]C[NH3+]: 235 ± 2, 185 ± 2
- C=CN/C(N)=C(/C)CC → C/C=N/C(N)=C(/C)CC: 264 ± 3, -18 ± 3
- CSC(C)=C=C=CCN → CSC(C)=C=C=[C-]C[NH3+]: 275 ± 3, 262 ± 3
- CCCC(C)CC(C)=O → C=C(O)CC(C)CCC: 286 ± 2, 47 ± 2
- C=C=C(N)C(=S)CCC=O → C=C=C(N)C(=S)C/C=C/O: 298 ± 3, 37 ± 3
- CC(C=O)C(=N)CCN → CC(C=O)/C(N)=C/CN: 297 ± 3, -5 ± 3
- CCC1CN=C(O)C1=O → CCC1CNC(=O)C1=O: 187 ± 3, -33 ± 3
- CCNC(=N)CC → C/C=C(/N)NCC: 269 ± 2, 46 ± 2
- C=C=NC(S)CCOC → C=C=[NH+]C([S-])CCOC: 170 ± 3, 148 ± 3
- CCCNC(=O)C(C)Cl → CCC/N=C(/O)C(C)Cl: 211 ± 3, 72 ± 3
- CN/N=C/C1(C)C=CSN1 → C/N=N/CC1(C)C=CSN1: 282 ± 3, -2 ± 3
- OPC1=[BH-]C(O)=[NH+]C1 → O=C1[BH2-]C(=[PH]=[OH+])CN1: 249 ± 3, 158 ± 2
- COC1=C=CCC(=O)C1 → COC1=C=CCC(O)=C1: 300 ± 2, 40 ± 2
- NC(=C=O)C(N)N → NC(N)=C(N)C=O: 171 ± 2, -116 ± 2
- COC(C)(OC)C(O)=S → COC(C)(OC)C(=O)S: 131 ± 3, -26 ± 3
- C=C(SC)C(C)N=O → C=C(SC)/C(C)=N\O: 269 ± 2, -69 ± 2
- CSC(C)/C(C)=C/N → CS[C@@H](C)[C@@H](C)C=N: 301 ± 2, 10 ± 2
- C=NSC(C)C(C)=C=C(P)S → C=NSC(C)/C(C)=C\C(=P)S: 185 ± 3, -51 ± 3
- CC(=O)C1=C(N)CC1 → C=C(O)C1=C(N)CC1: 280 ± 2, 62 ± 2
- O=C1OCCCC1=S → O=C1OCCC=C1S: 232 ± 2, -32 ± 2